Isomers by computed energy, kJ/mol (electronic energies, gas phase; best shapes found; from a machine-learned potential, ±2 kJ/mol)

isomer,energy
C[BH-](Br)/[N+](C=O)=C\CN,0
CBOC(CN)/N=C\Br,19
CBN1[C@@H](Br)O[C@@H]1CN,65

---

isomer,energy
CC1CNCC(=N)O1,0
CC1CNC=C(N)O1,23
C=CCN/C=C(/N)O,72
CC(O)CNC=C=N,130